Lowest calculated barriers found (gas phase, electronic energies; products apart; closed-shell steps only; machine-learned potential, ±0.7 kcal/mol)

Start: C=Nc1ccc(O)n1C
* C=NC1=CCC(=O)N1C, reaction energy -8.3 kcal/mol, activation energy 62.7 kcal/mol
* C=NC1=CC=C([O-])[NH+]1C, reaction energy +23.6 kcal/mol, activation energy 63.2 kcal/mol
* C=N[C-]1CC=C(O)[N+]1=C, reaction energy +41.1 kcal/mol, activation energy 99.9 kcal/mol


Start: N[C@@]1(F)OCC(=O)[C@H]1N=O
* NC1(F)OCC(=O)C=[N+]1[O-], reaction energy -11.8 kcal/mol, activation energy 34.8 kcal/mol
* F.N=C1OCC(=O)C1N=O, reaction energy +13.2 kcal/mol, activation energy 38.8 kcal/mol
* N=C(F)C(N=O)C(=O)CO, reaction energy +12.1 kcal/mol, activation energy 61.2 kcal/mol